Calculated start, saddle point and product (gas phase, electronic energies; ±0.6 kcal/mol)

N/N=C/C1C/C1=C/O → C=C(C=O)/C=C\NN

16
reactant, positions in Å
N -2.768 -0.239 0.073
N -1.441 0.096 -0.119
C -0.719 0.253 0.924
C 0.719 0.554 0.768
C 1.817 -0.500 1.021
C 1.467 -0.059 -0.328
C 1.388 -0.332 -1.621
O 0.454 0.208 -2.447
H -3.308 0.082 -0.715
H -3.150 0.118 0.942
H -1.156 0.194 1.925
H 1.007 1.556 1.068
H 1.506 -1.491 1.324
H 2.721 -0.137 1.492
H 2.075 -0.995 -2.126
H -0.303 0.429 -1.881

16
transition state, 29.7 kcal/mol above the reactant
N -2.875 -0.548 0.223
N -1.541 -0.374 -0.002
C -0.914 0.375 0.873
C 0.465 0.620 0.763
C 2.183 -0.905 0.676
C 1.358 -0.066 -0.163
C 1.401 0.050 -1.499
O 0.557 0.791 -2.245
H -3.349 -0.805 -0.627
H -3.336 0.206 0.719
H -1.470 0.844 1.688
H 0.925 1.270 1.495
H 1.685 -1.590 1.346
H 3.244 -0.743 0.814
H 2.142 -0.466 -2.093
H -0.163 1.078 -1.670

16
product, -19.8 kcal/mol relative to the reactant
N -3.005 0.496 -0.663
N -1.596 0.458 -0.628
C -0.945 0.612 0.560
C 0.322 0.302 0.925
C 2.658 -0.394 0.766
C 1.424 -0.333 0.216
C 1.334 -1.002 -1.099
O 0.339 -1.165 -1.774
H -3.306 1.459 -0.603
H -3.393 -0.008 0.126
H -1.548 1.117 1.307
H 0.581 0.625 1.924
H 2.863 0.033 1.738
H 3.475 -0.874 0.248
H 2.303 -1.391 -1.455
H -1.194 -0.196 -1.285

Changing bonds at start, saddle and product (Å; atoms numbered as listed): C4–C5 1.54, 2.30, 2.44; O8–H16 0.97, 0.96, 1.88; N2–H16 2.12, 2.61, 1.01


COC[C@H](C)[C@@H](N)O → COCC(C)C=O.N (loss of ammonia)

21
reactant, positions in Å
C -1.781 1.448 1.680
O -1.144 0.592 0.758
C 0.077 1.143 0.300
C 0.737 0.215 -0.703
C -0.162 -0.058 -1.903
C 1.268 -1.061 -0.045
N 0.195 -1.964 0.305
O 2.165 -1.746 -0.898
H -2.711 0.975 1.978
H -1.999 2.418 1.225
H -1.155 1.608 2.564
H 0.743 1.317 1.155
H -0.119 2.115 -0.171
H 1.632 0.740 -1.050
H 0.356 -0.670 -2.639
H -1.073 -0.571 -1.606
H -0.438 0.880 -2.385
H 1.884 -0.764 0.812
H 0.520 -2.657 0.966
H -0.577 -1.455 0.719
H 1.615 -2.323 -1.437

21
transition state, 39.4 kcal/mol above the reactant
C -1.712 1.201 1.798
O -1.021 0.460 0.818
C 0.128 1.154 0.356
C 0.812 0.346 -0.728
C -0.062 0.161 -1.961
C 1.377 -0.979 -0.207
N 0.248 -1.979 0.134
O 1.994 -1.758 -1.125
H -2.564 0.607 2.118
H -2.067 2.152 1.392
H -1.071 1.406 2.661
H 0.811 1.324 1.198
H -0.172 2.133 -0.035
H 1.704 0.908 -1.022
H 0.448 -0.483 -2.675
H -1.026 -0.284 -1.712
H -0.263 1.122 -2.433
H 1.943 -0.792 0.720
H 0.358 -2.411 1.042
H -0.697 -1.621 0.035
H 0.864 -2.484 -0.748

21
product, +9.1 kcal/mol relative to the reactant
C -1.492 1.119 1.646
O -0.751 0.509 0.613
C 0.320 1.327 0.189
C 1.096 0.622 -0.903
C 0.229 0.206 -2.087
C 1.876 -0.567 -0.368
N -0.577 -2.598 0.578
O 2.576 -1.252 -1.070
H -2.303 0.444 1.908
H -1.910 2.074 1.316
H -0.868 1.294 2.527
H 0.977 1.542 1.043
H -0.069 2.282 -0.181
H 1.856 1.326 -1.258
H 0.845 -0.275 -2.842
H -0.538 -0.495 -1.769
H -0.260 1.074 -2.528
H 1.794 -0.768 0.715
H -0.691 -2.973 1.509
H -0.847 -1.622 0.605
H -1.235 -3.083 -0.017

Bond lengths, start to saddle to product (Å; atoms in order): C6–N7 1.45, 1.55, 3.32; O8–H21 0.96, 1.39, 4.36; N7–H21 2.28, 1.19, 1.01